Loss of hydrogen fluoride: 6 computed examples (electronic energies, gas phase; products apart; closed-shell steps only)

barrier, reaction energy in eV
OC1(F)CCNCO1 → F.O=C1CCNCO1: 1.44 ± 0.02, 0.32 ± 0.02
CC(N)(F)OCl → CC(=N)OCl.F: 1.89 ± 0.02, 0.49 ± 0.02
CC(N)(F)OCl → C=C(N)OCl.F: 2.07 ± 0.02, 1.06 ± 0.02
OCCC(O)(F)CF → F.OCC/C(O)=C\F: 2.73 ± 0.02, 0.93 ± 0.02
CC(C)C(C)(F)C(C)(C)O → C=C(C(C)C)C(C)(C)O.F: 2.76 ± 0.03, 0.76 ± 0.03
C#CCCOC(=O)OCC(F)(F)F → C#CCCOC(=O)OC=C(F)F.F: 3.46 ± 0.04, 1.51 ± 0.04